Calculated reactions (gas phase, electronic energies; products apart; closed-shell steps only)

reactant: C[C@@]1(F)C[O:1][C@@H:2]1[OH:3]
product: CC(F)(C[OH:1])[CH:2]=[O:3]
bonds: broken O1-C2, O3-H4; formed O1-H4
barrier: 1.92 ± 0.02 eV
reaction energy: -0.43 ± 0.02 eV

reactant: C[C@@:1]1(F)[CH2:2][O:3][C@@H:4]1O
product: C/[C:1](F)=[CH:4]/O.[CH2:2]=[O:3]
bonds: broken C1-C2, O3-C4
barrier: 2.62 ± 0.02 eV
reaction energy: 0.80 ± 0.02 eV

reactant: C[C@:1]1([F:2])[C@@H](O)O[CH2:3]1
product: C[C:1]1=[CH:3]OC1O.[FH:2]
bonds: broken C1-F2, C3-H4; formed F2-H4
barrier: 2.84 ± 0.02 eV
reaction energy: 0.91 ± 0.02 eV

reactant: O[C@H]1OC[C@@:2]1([CH3:1])[F:3]
product: OC1OC[C:2]1=[CH2:1].[FH:3]
bonds: broken C1-H4, C2-F3; formed F3-H4
barrier: 3.12 ± 0.02 eV
reaction energy: 0.88 ± 0.02 eV


reactant: O=C1O[C:3](=O)[B:2]1[NH2:1]
product: O=C(O[CH:3]=O)[B:2]=[NH:1]
bonds: broken N1-H4, B2-C3; formed C3-H4
barrier: 3.45 ± 0.02 eV
reaction energy: 0.89 ± 0.02 eV


reactant: C=NC1CC(=[O:1])C(=C=[NH:2])O1
product: C=NC1CC([OH:1])=C(C#[N:2])O1
bonds: broken N2-H3; formed O1-H3
barrier: 1.28 ± 0.03 eV
reaction energy: -0.69 ± 0.03 eV

reactant: C=[N:1]C1CC(=O)C(=C=[NH:2])O1
product: C=[NH+:1]C1CC([O-])=C(C#[N:2])O1
bonds: broken N2-H3; formed N1-H3
barrier: 1.72 ± 0.03 eV
reaction energy: 0.88 ± 0.03 eV

reactant: N=C=C1O[CH:2](N=[CH2:1])[CH2:3]C1=[O:4]
product: N=C=C1O[CH:2]=N[CH2:1][O:4]C1=[CH2:3]
bonds: broken C2-C3; formed C1-O4
barrier: 2.55 ± 0.03 eV
reaction energy: 0.71 ± 0.03 eV

reactant: C=NC1CC(=O)[C:1](=[C:2]=[NH:3])O1
product: C=N[C@H]1CC(=O)[C@:1]2(O1)[CH:2]=[N:3]2
bonds: broken N3-H4; formed C1-N3, C2-H4
barrier: 2.57 ± 0.03 eV
reaction energy: 0.47 ± 0.03 eV

reactant: N=[C:3]=[C:2]1OC(N=[CH2:1])CC1=O
product: N=[CH:3][C@:2]12O[C@H](CC1=O)N=[CH:1]2
bonds: broken C1-H4; formed C1-C2, C3-H4
barrier: 3.11 ± 0.03 eV
reaction energy: -0.82 ± 0.03 eV


reactant: CCC(C)(C)C(C)(N[CH3:3])[CH:1]=[O:2]
product: CCC(C)(C)C(C)(N[CH:3])[CH2:1][OH:2]
bonds: broken C3-H4, C3-H5; formed C1-H4, O2-H5
barrier: 2.78 ± 0.03 eV
reaction energy: 1.58 ± 0.03 eV

reactant: CCC(C)(C)[C:1](C)([CH:2]=O)[NH:3]C
product: CCC(C)(C)/[C:1](C)=[N:3]\C.[H:4][H:5].[O+]#[C-:2]
bonds: broken C1-C2, C2-H4, N3-H5; formed H4-H5
barrier: 3.21 ± 0.03 eV
reaction energy: 1.30 ± 0.03 eV

reactant: CCC(C)(C)[C:1](C=O)([CH3:2])[NH:3]C
product: CCC(C)(C)/[C:1](C=O)=[N:3]\C.[CH4:2]
bonds: broken C1-C2, N3-H4; formed C2-H4
barrier: 4.72 ± 0.03 eV
reaction energy: 0.64 ± 0.03 eV

reactant: CNC(C)(C=O)[C:3](C)(C)[CH2:2][CH3:1]
product: CNC(C)(C=O)[CH:3](C)C.[CH2:1]=[CH2:2]
bonds: broken C1-H4, C2-C3; formed C3-H4
barrier: 4.81 ± 0.04 eV
reaction energy: 0.99 ± 0.03 eV


reactant: C[SiH2][C:1](O)([OH:2])[SiH:3](C)Cl
product: C[SiH2][C@@H:1](O)[Si@@:3](C)(Cl)[OH:2]
bonds: broken C1-O2, Si3-H4; formed C1-H4, O2-Si3
barrier: 1.48 ± 0.02 eV
reaction energy: -1.91 ± 0.02 eV

reactant: C[SiH2][C:1]([SiH](C)Cl)([OH:2])[OH:3]
product: C[SiH2][C:1]([SiH](C)Cl)=[O:3].[OH2:2]
bonds: broken C1-O2, O3-H4; formed O2-H4
barrier: 1.93 ± 0.02 eV
reaction energy: 0.51 ± 0.02 eV

reactant: C[SiH](Cl)[C:2](O)([SiH2:1]C)[OH:3]
product: C[Si@H](Cl)[C@H:2](O)[Si@H:1](C)[OH:3]
bonds: broken Si1-H4, C2-O3; formed Si1-O3, C2-H4
barrier: 2.07 ± 0.03 eV
reaction energy: -1.75 ± 0.02 eV

reactant: C[SiH2]C(O)([OH:1])[SiH:2](C)Cl
product: C[SiH2][C@]1(O)[O:1][Si@@:2]1(C)Cl.[H:3][H:4]
bonds: broken O1-H3, Si2-H4; formed O1-Si2, H3-H4
barrier: 2.57 ± 0.03 eV
reaction energy: 0.76 ± 0.02 eV

reactant: C[SiH](Cl)C(O)([SiH2:1]C)[OH:2]
product: C[Si@H](Cl)[C@]1(O)[Si@@H:1](C)[O:2]1.[H:3][H:4]
bonds: broken Si1-H3, O2-H4; formed Si1-O2, H3-H4
barrier: 2.71 ± 0.03 eV
reaction energy: 0.78 ± 0.02 eV

reactant: C[SiH](Cl)C(O)([SiH2:2][CH3:1])[OH:3]
product: C[Si@H](Cl)[C@@]1(O)[SiH2:2][O:3]1.[CH4:1]
bonds: broken C1-Si2, O3-H4; formed C1-H4, Si2-O3
barrier: 2.89 ± 0.02 eV
reaction energy: 0.65 ± 0.02 eV


reactant: C/N=C1\C[S:3][C:2]1(C)[CH2:1]C
product: C/N=C(C[SH:3])/[C:2](C)=[CH:1]\C
bonds: broken C1-H4, C2-S3; formed S3-H4
barrier: 2.50 ± 0.09 eV
reaction energy: 0.38 ± 0.03 eV

reactant: CC[C:1]1(C)[S:2][CH2:3]/[C:4]1=N\C
product: CC[C:1](C)=[S:2].CN=[C:4]=[CH2:3]
bonds: broken C1-C4, S2-C3
barrier: 3.42 ± 0.09 eV
reaction energy: 1.41 ± 0.03 eV